Easiest calculated reactions found for CC=O, by partner (gas phase, no zero-point energy; relative to separate molecules; ±0.5 kcal/mol)

| partner | products | barrier (kcal/mol) | reaction energy (kcal/mol) |
|---|---|---|---|
| vinyl alcohol | CC(O)CC=O | 15 | -25 |
| furan | C[C@@H]1O[C@H]2C=C[C@@H]1O2 | 27 | +3 |
| 2-methoxybutadiene | COC1=CCC(C)OC1 | 32 | -22 |
| methanol | COC(C)O | 32 | -15 |
| hydrogen fluoride | CC(O)F | 33 | -12 |
| water | CC(O)O | 37 | -11 |